Isomers, calculated energies in kcal/mol (gas phase, no zero-point energy; best shapes found; ±0.6 kcal/mol)

NC(=O)NOC(F)(F)F  0.0
N/C(O)=N\OC(F)(F)F  7.2
N=C(O)NOC(F)(F)F  15.4
[NH3+]/C([O-])=N/OC(F)(F)F  29.1

Cc1ncnc(C)n1  0.0
C=C1N=CN=C(C)N1  19.1
C=C1N=C(C)N=CN1  19.5
C=C=N/C(C)=N\C=N  56.0

C[C@@H]1CC(=O)C[C@H]1Br  0.0
C[C@@H]1CC(=O)[C@@H](Br)C1  2.1
C=CC(C)CC(=O)Br  14.5
C[C@@H]1CC(=O)[C@H]1CBr  19.9
CC1CC(O)=C1CBr  32.6

CCC(=O)N(CC)CO  0.0
C/C=C(/O)N(CC)CO  26.6
C/C=C(\[O-])[NH+](CC)CO  38.0

C[C@H]1[C@H](S)[SiH2]O[C@@H]1C  0.0
C[C@@H]1CCO[SiH2][C@H]1S  0.3
C=C[C@@H](C)[C@H](S)[SiH2]O  7.8
CCC(C)C1[SH+][SiH]1[O-]  15.5
CCCCO[SiH2]C=S  22.9
CC(C=S)CCO[SiH3]  26.5

CCC(COC(C)C)C(C)=N  0.0
C=C(N)C(CC)COC(C)C  1.7
C=C([NH3+])[C-](CC)COC(C)C  60.1